Addition, calculated (electronic energies, gas phase; relative to separate molecules; closed-shell steps only; from a machine-learned potential)

(barrier, reaction energy; kcal/mol)
C=C1C(=O)N1C.O=C(O)C(O)F → CN1C(=O)[C@@]1(C)OC(=O)[C@H](O)F: 16.3 ± 0.8, -23.8 ± 0.8
C=C=NC(=O)O.[O-]c1c[n+]#cs1 → C=C=NC(=O)OC1(O)C=N[C]S1: 17.6 ± 2.2, -1.7 ± 2.2
N=C(CN)CF.NC1=C(Cl)OC1 → N=C1CO[C@@]1(Cl)[C@@](N)(CN)CF: 19.7 ± 0.8, -33.2 ± 0.8
CC1=C(Cl)SC1.NC1=CCN1 → C[C@@]1([C@@H]2CN=C2N)CS[C@H]1Cl: 25.4 ± 0.8, -40.4 ± 0.8
C=CF.CC(C=S)CO → C/C(=C\SC(C)F)CO: 27.7 ± 0.6, -25.8 ± 0.6
C=C(P)C(F)=S.CNNC=N → CN/N=C\NC(C)(P)C(F)=S: 30.2 ± 0.8, -12.4 ± 0.8
CC(S)SC=O.S=C1NOCO1 → C[C@@H](S)S[C@@H](O)N1OCOC1=S: 30.4 ± 0.8, -5.9 ± 0.8
C=C(N)N1CP1.NOC(F)C=S → CC(N)(S/C=C(/F)ON)N1CP1: 30.5 ± 0.8, -15.9 ± 0.8
C#COC1CO1.C=C(C#N)NC → C=C(C/C(C#N)=N\C)OC1CO1: 32.5 ± 0.8, -52.8 ± 0.8
C#CC(Cl)CC.O=C1CN=C1P → C=C([C@@H](Cl)CC)[C@]1(P)N=CC1=O: 35.3 ± 0.9, -38.4 ± 0.8
O=NCC#CP.S[C@@H](Br)[C@H]1CO1 → ON(CC#CP)S[C@@H](Br)[C@H]1CO1: 38.1 ± 2.2, -17.3 ± 0.8
CC(S)/C=C\F.CC=C=C=CC → CCC#C[C@@H](C)S[C@H](C)/C=C\F: 39.5 ± 0.9, -28.0 ± 0.9
CC#CPO.Cln1cccn1 → CC#CP(O)C1CC=NN1Cl: 43.4 ± 0.8, -10.1 ± 0.8
BOC=C.O=C=CC#CCl → BOCCOC#CC#CCl: 48.8 ± 0.7, 12.6 ± 0.7
C=CNC(C)=N.N#CC(=O)BN → CC(=N)NCCNBC(=O)C#N: 84.5 ± 0.8, -12.2 ± 0.8